Easiest reactions found, calculated (gas phase, electronic energies; products apart, ions in contact; closed-shell steps only)

From CCC/C=C(/S)C(C)=O
→ CCC[C@H]1C(=S)[C@]1(C)O: barrier 40.3 ± 0.6 kcal/mol   energy change 29.1 ± 0.6 kcal/mol
→ CCCCC(=S)C(C)=O: barrier 56.8 ± 0.6 kcal/mol   energy change -2.5 ± 0.6 kcal/mol  ([1,3] hydrogen shift)

From COCCCCBr
→ Br.C=CCCOC: barrier 58.3 ± 0.6 kcal/mol   energy change 22.2 ± 0.5 kcal/mol  (loss of hydrogen bromide)
→ C[O+]1CCCC1.[Br-]: barrier 60.9 ± 0.6 kcal/mol   energy change 29.3 ± 0.5 kcal/mol  (loss of bromide)
→ C=CCCBr.CO: barrier 72.7 ± 0.5 kcal/mol   energy change 17.7 ± 0.5 kcal/mol  (loss of methanol)
→ CCCC(Br)OC: barrier 77.0 ± 0.5 kcal/mol   energy change -4.7 ± 0.5 kcal/mol
→ C=O.CCCCBr: barrier 89.6 ± 2.1 kcal/mol   energy change 9.5 ± 0.5 kcal/mol  (loss of formaldehyde)

From CC(C)[C@H]1CO[C@H](OP(=O)(O)O)C1
→ CC(C)C1C=COC1.O=P(O)(O)O: barrier 40.1 ± 0.9 kcal/mol   energy change 20.6 ± 0.9 kcal/mol

From [N-]=[N+]=C[C@H]1C[C@@H](C=O)CO1
→ C1O[C@@H]2C[C@H]1[C@H]1N=N[C@@H]2O1: barrier 37.8 ± 0.7 kcal/mol   energy change -8.5 ± 0.7 kcal/mol
→ O=C[C@@H]1C[C@@H]2C=NN[C@H]1O2: barrier 53.8 ± 0.7 kcal/mol   energy change -16.0 ± 0.7 kcal/mol
→ O=C[C@H]1CN=N[C@@H]2O[C@@H]2C1: barrier 89.2 ± 2.1 kcal/mol   energy change 18.9 ± 0.7 kcal/mol